Computed reactions and their energies (gas phase, electronic energies; reactants and products apart; closed-shell steps only)

Reactant: FC1=NOCB1.FSC1=CC1Br
Product: FSC12C(Br)C1[BH-]1C[O+]2N=C1F
Reaction energy: -39 ± 4 kJ/mol

Reactant: FC1=NOCB1.FSC1=CC1Br
Product: FS[C@]1(B2CON=C2F)C[C@@H]1Br
Reaction energy: -230 ± 4 kJ/mol

Reactant: FC1=NOCB1.FSC1=CC1Br
Product: F[BH-]1CO[N+](C2C(=S)C2Br)=C1F
Reaction energy: -215 ± 4 kJ/mol

Reactant: C=C(O)C(=O)C=O
Product: O=CC1(O)CC1=O
Reaction energy: +112 ± 1 kJ/mol

Reactant: C=C(O)C(=O)C=O
Product: O=C1CC(O)C1=O
Reaction energy: +36 ± 1 kJ/mol

Reactant: C=C(O)C(=O)C=O
Product: C=C1OC(O)C1=O
Reaction energy: +59 ± 1 kJ/mol

Reactant: C=C(O)C(=O)C=O
Product: C=C(O)[C]O.[C-]#[O+]
Reaction energy: +216 ± 1 kJ/mol

Reactant: C=C(O)C(=O)C=O
Product: C=C(O)C=O.[C-]#[O+]
Reaction energy: -13 ± 1 kJ/mol

Reactant: C=C(O)C(=O)C=O
Product: CC(=O)C(=O)C=O
Reaction energy: -5 ± 1 kJ/mol

Reactant: C[C@H](F)[C@@]1(C)CO1
Product: C[C@H](F)[C@H](C)C=O
Reaction energy: -78 ± 2 kJ/mol

Reactant: C[C@H](F)[C@@]1(C)CO1
Product: C=CC1(C)CO1.F
Reaction energy: +66 ± 2 kJ/mol

Reactant: C[C@H](F)[C@@]1(C)CO1
Product: C=C(CO)C(C)F
Reaction energy: -27 ± 2 kJ/mol

Reactant: C[C@H](F)[C@@]1(C)CO1
Product: C[C@@H](C=O)[C@H](C)F
Reaction energy: -79 ± 2 kJ/mol

Reactant: C[C@H](F)[C@@]1(C)CO1
Product: C[C@H]1OC[C@]1(C)F
Reaction energy: -11 ± 2 kJ/mol

Reactant: C[C@H](F)[C@@]1(C)CO1
Product: C/C(F)=C(\C)CO
Reaction energy: -37 ± 2 kJ/mol

Reactant: C[C@H](F)[C@@]1(C)CO1
Product: C[C@]1(CO)C[C@@H]1F
Reaction energy: +13 ± 2 kJ/mol

Reactant: O/C=N/COC1=C(Cl)C1
Product: C=N[C@H](O)[C@]1(Cl)CC1=O
Reaction energy: -75 ± 3 kJ/mol

Reactant: O/C=N/COC1=C(Cl)C1
Product: C=C(Cl)[C]OC/N=C/O
Reaction energy: +32 ± 3 kJ/mol

Reactant: O/C=N/COC1=C(Cl)C1
Product: O=CNCOC1=C(Cl)C1
Reaction energy: -42 ± 3 kJ/mol

Reactant: O/C=N/COC1=C(Cl)C1
Product: C=NC(O)CC(Cl)=C=O
Reaction energy: -137 ± 3 kJ/mol

Reactant: BC1=CB1C.CCN(S)CF
Product: C=C([BH2-]F)B(C)S[N+](=C)CC
Reaction energy: -185 ± 3 kJ/mol

Reactant: CC1=C[SiH]1O.CCP(C)CC
Product: CCP(C)CC/C(C)=C\[SiH2]O
Reaction energy: -142 ± 3 kJ/mol